Calculated reaction energies (electronic energies, gas phase; products apart; closed-shell steps only; from a machine-learned potential, ±3 kJ/mol)

reaction, reaction energy (kJ/mol)
C=C1CCCC(C)(F)C1>>C=C1CCCC(=C)C1.F,78
C=C1CCCC(C)(F)C1>>C=C(C)CCCC(=C)F,103
C=C1CCCC(C)(F)C1>>C=CC(C)(F)CC(=C)C,101
C=C1CCCC(C)(F)C1>>C=C(C)CC/C=C(/C)F,96
C=C1CCCC(C)(F)C1>>F[C@@]12CCC[C@H](CC1)C2,304
C=C(C)OC1(O)CCO1>>CC(C)=O.O=C1CCO1,-60
C=C(C)OC1(O)CCO1>>C=C(C)O.O=C1CCO1,-14
C=C(C)OC1(O)CCO1>>C=C(C)OC(=O)CCO,-97
C=C(C)OC1(O)CCO1>>C=C.C=C(C)OC(=O)O,-36
C=C(C)C(C)(O)OP(C)O>>CP1OC(C)(C)C(C)(O)O1,-43
C=C(C)C(C)(O)OP(C)O>>CP(O)OC1(C)OC1(C)C,28
C=C(C)C(C)(O)OP(C)O>>C.C=C(C)C(C)(O)OP=O,8
C=C(C)C(C)(O)OP(C)O>>C.C=C(C)C(=O)OP(C)O,-16
C=C(C)C(C)(O)OP(C)O>>C=CC.CC(=O)OP(C)O,4
CC1(OC(=O)F)CCC1>>C=C1CCC1.O=C(O)F,97
CC1(OC(=O)F)CCC1>>CC1=CCC1.O=C(O)F,94
CC1(OC(=O)F)CCC1>>CC(=O)CCCC(=O)F,-59
FC1=CO[C@@H](F)[C@H]2C[C@H]12>>O=C/C(F)=C/C/C=C\F,-140
CC(Cl)(CS)OCN>>C=C(CS)OCN.Cl,94
CC(Cl)(CS)OCN>>CC(S)(CCl)OCN,15
CC(Cl)(CS)OCN>>C/C(Cl)=C\S.NCO,84
CC(Cl)(CS)OCN>>C=C(Cl)CS.NCO,95